Calculated relative energies of isomers, kcal/mol (electronic energies, gas phase; best shapes found; from a machine-learned potential, ±0.4 kcal/mol)

N#CCC[NH3+] < CC([NH3+])C#N < CC(N)C#[NH+] < [C-]#[N+]C(C)[NH3+] < CC=C=N[NH3+]
0.0, 7.6, 21.1, 26.7, 48.8

---

CC([NH3+])C(N)=O < CC(N)C(=[NH2+])O < CC([NH3+])C(=N)O < C/C([NH3+])=C(\N)O < CC(N)C([NH3+])=O
0.0, 3.6, 12.0, 20.9, 21.6

---

O=C1OCN=C1Cl < O=C/N=C(/Cl)C=O < [O-]c1oc[nH+]c1Cl
0.0, 21.6, 22.2

---

CC1=C(Cl)NC(C)(N)C1 < C=C(N)CC(C)C(=N)Cl < C=C(N)C/C(C)=C(\N)Cl
0.0, 6.6, 11.7

---

CC1=CCCNC1 < C=C(C)CCC=N < C=NC/C(C)=C\C < C=NCC/C=C/C
0.0, 9.5, 17.1, 17.7

---

C/C=C(\C(C)=N)C(C)C < CC[C@]1(C(C)=N)C[C@@H]1C < CCC1(C(C)C)N=C1C
0.0, 6.3, 18.8

---

CC([NH3+])CC=O < C/C([NH3+])=C\CO < [NH3+]CCC1CO1 < C[C@H]([NH3+])[C@@H]1CO1
0.0, 19.1, 22.4, 26.1

---

CN[C@@H]1OC=C[C@@H]1OC < C=C1O[C@@H](NC)[C@H]1OC < C#C[C@H](OC)[C@@H](O)NC
0.0, 14.9, 25.7

---

CC(F)(F)Cl < FC(F)CCl < FCC(F)Cl
0.0, 5.2, 12.4

---

C#C[C@H]1COB[Si@H]1Br < C#CC1(Br)COB[SiH2]1 < BrC1=C=C[SiH2]BOC1
0.0, 37.1, 39.7